O=C=NCCl with 15 partners: lowest computed barriers found (gas phase, electronic energies; reactants and products apart; ±2 kJ/mol)

| partner | products | barrier (kJ/mol) | reaction energy (kJ/mol) |
|---|---|---|---|
| borane | BO/C=N/CCl | 17 | -166 |
| nitrone | CN1CN(CCl)C(=O)O1 | 42 | -143 |
| hydroxylamine | C=NC(=O)NO.Cl | 47 | -11 |
| boron trifluoride | O=C(F)N(CCl)B(F)F | 62 | -10 |
| vinyl alcohol | O=CCC(=O)NCCl | 69 | -123 |
| hydrogen bromide | O=C(Br)NCCl | 85 | -72 |
| phosphaethene | CPC(=O)/N=C\Cl | 104 | -79 |
| 1-methoxybutadiene | COC1C=CC/C(=N\CCl)O1 | 118 | -60 |
| methanethiol | CSC(=O)NCCl | 121 | -101 |
| hydrogen fluoride | O=C(F)NCCl | 129 | -79 |
| methyl vinyl ether | COCCC(=O)/N=C\Cl | 137 | -53 |
| furan | ClC/N=C1/O[C@@H]2C=C[C@H]1O2 | 141 | +76 |
| methanol | CO/C(O)=N/CCl | 154 | -43 |
| N,N-dimethylvinylamine | CC(C(=O)/N=C\Cl)N(C)C | 159 | -46 |
| hydrogen cyanide | C=NC(=O)/N=C\Cl | 173 | +14 |